Calculated reactions, lowest barriers found (gas phase, electronic energies; reactants and products apart; closed-shell steps only)

CC(C)OCC(N)(N)F

| product | barrier (kcal/mol) | reaction energy (kcal/mol) | kind |
|---|---|---|---|
| CC(C)OCC(=N)N.F | 26.8 ± 0.6 | 9.7 ± 0.6 | loss of hydrogen fluoride |
| C=CC.NC(N)(F)CO | 68.7 ± 0.6 | 17.3 ± 0.6 | loss of propene |

* * *

O=CC#COCCP

| product | barrier (kcal/mol) | reaction energy (kcal/mol) | kind |
|---|---|---|---|
| C=CP.O=C=CC=O | 28.2 ± 0.6 | -19.7 ± 0.6 |  |
| C=C.O=C=C(P)C=O | 50.7 ± 0.6 | -23.1 ± 0.6 | loss of ethylene |
| C=CP.O=CC#CO | 59.0 ± 0.6 | 17.5 ± 0.6 |  |
| O=C=C=COCCP | 62.3 ± 2.1 | -18.6 ± 0.6 | [1,5] shift of a group |
| C#CC(=O)OCCP | 63.1 ± 0.6 | -25.9 ± 0.6 | [1,3] shift of a group |
| OC=C=C1OC1CP | 64.2 ± 0.6 | 9.6 ± 0.6 |  |

* * *

C/C=C/CN(C=O)CF

| product | barrier (kcal/mol) | reaction energy (kcal/mol) | kind |
|---|---|---|---|
| C=CC(C)O/C=N/CF | 54.9 ± 0.6 | 17.3 ± 0.6 | [3,3] sigmatropic shift |
| C=CCC.O=C=NCF | 82.6 ± 0.6 | 14.6 ± 0.6 |  |
| C=CC=C.O=CNCF | 83.1 ± 0.6 | 19.8 ± 0.6 | loss of butadiene |

* * *

C=C(O)SC(C)(CC)SC

| product | barrier (kcal/mol) | reaction energy (kcal/mol) | kind |
|---|---|---|---|
| C/C=C(\C)SC.CC(O)=S | 40.3 ± 0.7 | 8.9 ± 0.7 |  |
| C=C(CC)SC.CC(O)=S | 44.9 ± 0.7 | 8.2 ± 0.7 |  |
| C=C=O.CCC(C)(S)SC | 52.9 ± 0.7 | 17.3 ± 0.7 | loss of ketene |
| C/C=C(\C)SC.C=C(O)S | 55.9 ± 0.8 | 26.2 ± 0.7 |  |
| C#CSC(C)(CC)SC.O | 80.4 ± 0.7 | 32.7 ± 0.7 | loss of water |

* * *

C#C/N=C\S

| product | barrier (kcal/mol) | reaction energy (kcal/mol) | kind |
|---|---|---|---|
| C=C=NC=S | 20.5 ± 0.3 | -8.1 ± 0.3 | [1,5] hydrogen shift |
| S=CN1C=C1 | 54.4 ± 2.0 | 39.4 ± 0.3 |  |

* * *

CNC(=O)CO.NSC=O

| product | barrier (kcal/mol) | reaction energy (kcal/mol) | kind |
|---|---|---|---|
| CNC(=O)COC=O.NS | 39.8 ± 0.7 | -1.4 ± 0.7 |  |
| CNC(O)(CO)NSC=O | 40.7 ± 0.7 | 7.5 ± 0.7 | addition |
| CN(C(=O)CO)C(O)SN | 44.0 ± 0.7 | -4.9 ± 0.7 | addition |
| C/N=C(/CO)OC(O)SN | 46.8 ± 0.7 | 16.1 ± 0.7 | addition |
| CN(C=O)C(=O)CO.NS | 49.0 ± 0.7 | 1.6 ± 0.7 |  |
| CN/C(=C/O)OC(O)SN | 49.9 ± 0.7 | 26.5 ± 0.7 | addition |
| NSC(O)CNC(=O)CO | 79.6 ± 0.7 | -11.0 ± 0.7 | addition |

* * *

CO/C=[O+]/c1ccccc1

| product | barrier (kcal/mol) | reaction energy (kcal/mol) | kind |
|---|---|---|---|
| CO[C@@H]1[O+]=C2C=CC=C[C@H]21 | 38.8 ± 0.5 | 31.1 ± 0.4 | ring closure (ring of 4) |

* * *

C[C@@H](S)O[C@](C)(N)NCO

| product | barrier (kcal/mol) | reaction energy (kcal/mol) | kind |
|---|---|---|---|
| CC(=N)NCO.CC(O)S | 33.4 ± 0.7 | 3.4 ± 0.7 |  |
| CC(N)(O)NCO.CC=S | 44.6 ± 0.7 | 12.4 ± 0.7 |  |
| C=N[C@@](C)(N)O[C@@H](C)S.O | 56.0 ± 0.7 | 14.7 ± 0.7 | loss of water |

* * *

CCOCSC(C)(C)C

| product | barrier (kcal/mol) | reaction energy (kcal/mol) | kind |
|---|---|---|---|
| C=C(C)C.CCOCS | 71.0 ± 0.6 | 20.9 ± 0.6 |  |
| C=C.CC(C)(C)SCO | 74.1 ± 0.6 | 16.8 ± 0.7 | loss of ethylene |
| CC=O.CSC(C)(C)C | 75.0 ± 0.6 | 2.5 ± 0.6 | loss of acetaldehyde |

* * *

C=C1CN1C.CCSNC

| product | barrier (kcal/mol) | reaction energy (kcal/mol) | kind |
|---|---|---|---|
| CCSN(C)C1(C)CN1C | 41.2 ± 0.7 | -30.7 ± 0.7 | addition |
| CCS[NH+](C)C[C-]1CN1C | 48.1 ± 0.7 | 43.7 ± 0.7 | addition |
| CCSN(C)CC1CN1C | 78.5 ± 0.7 | -27.1 ± 0.7 | addition |

* * *

O=C=NC1=C=NCCO1

| product | barrier (kcal/mol) | reaction energy (kcal/mol) | kind |
|---|---|---|---|
| C=C.N#CC(=O)N=C=O | 21.6 ± 0.7 | -33.8 ± 0.6 | retro-[4+2] cycloaddition |
| C=NC#CN=C=O.C=O | 42.6 ± 0.6 | 17.7 ± 0.6 | retro-[4+2] cycloaddition |
| C=CO/C(C#N)=N\C=O | 72.1 ± 2.1 | -24.4 ± 0.6 |  |
| O=C/N=C1/OCC2N=C12 | 82.8 ± 0.6 | 12.2 ± 0.6 |  |

* * *

CCN(OC)C(=S)C(=O)O

| product | barrier (kcal/mol) | reaction energy (kcal/mol) | kind |
|---|---|---|---|
| C=O.CC/N=C(/S)C(=O)O | 41.8 ± 0.7 | -11.4 ± 0.7 | loss of formaldehyde |
| C=O.CC/N=C(\S)C(=O)O | 49.0 ± 0.7 | -16.6 ± 0.7 | loss of formaldehyde |